Calculated relative energies of isomers, eV (gas phase, no zero-point energy; best shapes found; from a machine-learned potential, ±0.02 eV)

CC(=O)C(C)C(=S)CBr  0.00
CS/C(=C\C(C)=O)CBr  0.20
CSC(/C=C(\C)O)=C/Br  0.55
C=C(O)/C=C(/CBr)SC  0.56
CO/C(C)=C\C(=S)CBr  0.80
CSC(=C=C(C)O)CBr  1.11
C[SH+]C(=C\Br)/C=C(\C)[O-]  2.94

C/C(O)=[N+](/C)C(=N)[O-]  0.00
CC1(O)C[NH+]1C(=N)[O-]  0.46
CC(C)(O)N(O)C#N  1.41
CC(C)(O)N1OC1=N  1.87

O=C(O)[SiH]1OCCO1  0.00
O=CCO[SiH2]C(=O)O  1.58
O=C(O)[SiH2]O/C=C/O  2.04
O=CCO[SiH]=C(O)O  3.37

C/N=C\C(C)=C=O  0.00
CC#C/C=[N+](/C)[O-]  2.13
CC1=C=CN(C)O1  2.48

CC/C=N\OC  0.00
CC/C=[N+](/C)[O-]  0.01
C/C=C/N(C)O  0.28
CN(O)C1CC1  0.62
C=CN(C)OC  0.71
[CH2-]/[N+](O)=C/CC  1.64
[CH]N(C)OCC  1.86

CC(=O)NCO[SiH2]NC(C)=O  0.00
CC(=N)O[SiH2]OCNC(C)=O  0.16
CC(=O)NCO[SiH2]/N=C(\C)O  0.61